Reactions found by calculation (gas phase, electronic energies; products in contact; from a machine-learned potential)

O=S(=O)([O:2][CH2:1][SiH3:4])[O-:3]>>O=S([O-])(=[O:2])[O:3][SiH2:4][CH3:1]
broken C1–O2, Si4–H5; formed C1–H5, O3–Si4
activation energy 27 ± 1 kcal/mol; reaction energy -47 ± 1 kcal/mol

O=[S:3]([O-])([O:2][CH2:1][SiH3:5])=[O:4]>>O=[S:3]([O-])[O:4][SiH3:5].[CH2:1]=[O:2]
broken C1–Si5, O2–S3; formed O4–Si5
activation energy 59 ± 1 kcal/mol; reaction energy -1 ± 1 kcal/mol

O=S(=O)(O[CH2:1][SiH3:3])[O-:2]>>O=S1(=O)O[CH:1]=[SiH2-:3][O:2]1.[H:4][H:5]
broken C1–H4, Si3–H5; formed O2–Si3, H4–H5
activation energy 62 ± 1 kcal/mol; reaction energy 48 ± 1 kcal/mol

O=[S:3]([O-])([O:2][CH2:1][SiH3])=[O:4]>>O=[S:3]([O-])[OH:4].[SiH3][CH:1]=[O:2]
broken C1–H5, O2–S3; formed O4–H5
activation energy 71 ± 1 kcal/mol; reaction energy 26 ± 1 kcal/mol

O=[S:2](=O)([O-])[O:1]C[SiH3]>>O=[S:2](=O)=O.[SiH3]C[O-:1]
broken O1–S2
activation energy 78 ± 2 kcal/mol; reaction energy 71 ± 2 kcal/mol

O=[S:3](=O)([O:2][CH2:1][SiH3])[O-:4]>>O=[S:3](=O)([CH:1]([SiH3])[O-:2])[OH:4]
broken C1–H5, O2–S3; formed C1–S3, O4–H5
activation energy 83 ± 1 kcal/mol; reaction energy 40 ± 1 kcal/mol